Loss of carbon monoxide: 6 computed examples (electronic energies, gas phase; products apart; closed-shell steps only; machine-learned potential)

reaction energy, barrier in kcal/mol
CCC1OC1=C=O>>CCC=C=O.[C-]#[O+]  -42.5 ± 0.3  25.1 ± 2.0
CC(=S)C(C)C(=N)C=O>>CC(=S)C(C)[C]N.[C-]#[O+]  35.2 ± 0.6  61.9 ± 0.7
C[SiH2]CC(N)=C=O>>C[SiH2]CC=N.[C-]#[O+]  -11.7 ± 0.5  71.3 ± 0.5
CSCC(C)C(=O)Cl>>CSCC(C)Cl.[C-]#[O+]  10.1 ± 0.6  74.2 ± 0.6
CS[C@@H](C)[C@@H](C)C=O>>CCC(C)SC.[C-]#[O+]  -0.2 ± 0.6  83.8 ± 0.6
O=C1CCCC(=O)O1>>O=C1CCCO1.[C-]#[O+]  15.2 ± 0.3  92.1 ± 0.3